Calculated barriers (electronic energies, gas phase; closed-shell steps only; machine-learned potential)

reaction, barrier (kJ/mol)
N/C=C\[C@@H]1[C@H](N)C12CC2>>N=CC1(C/C=C\N)CC1,202 ± 9
CCSC1(Cl)NN1C>>CCSC1=NN1C.Cl,137 ± 2
CO[C@@]1(Br)CCO[C@]1(C)Br>>Br.COC1=CCOC1(C)Br,170 ± 3
CO[C@@]1(Br)CCO[C@]1(C)Br>>COC(Br)(CCBr)C(C)=O,257 ± 3
CO[C@@]1(Br)CCO[C@]1(C)Br>>CO[C@@H]1[C@H](Br)CO[C@]1(C)Br,285 ± 3
CO[C@@]1(Br)CCO[C@]1(C)Br>>CC1(Br)OCC=C1Br.CO,297 ± 3
CO[C@@]1(Br)CCO[C@]1(C)Br>>C=C[C@](Br)(OC)[C@](C)(O)Br,384 ± 3
C=CC#CC(C)(N)CC>>C#CC=C.CCC(C)=N,290 ± 3
C=CC#CC(C)(N)CC>>C#CC=C.C=C(N)CC,296 ± 3
C=CC#CC(C)(N)CC>>C=C[C@@H]1CC[C@]2(C)[NH2+][C-]12,317 ± 3
C=CC#CC(C)(N)CC>>CC=C=C1NC1(C)CC,318 ± 3
C=CC#CC(C)(N)CC>>C=C/C=C1/NC1(C)CC,384 ± 3
N=CC(=O)C(=O)Br>>N=CC(=O)Br.[C-]#[O+],99 ± 2
N=CC(=O)C(=O)Br>>O=C1NC(Br)C1=O,113 ± 2
N=CC(=O)C(=O)Br>>N=C=C(O)C(=O)Br,311 ± 2
CCC(C=N)C(C)(C)SBN>>C#N.CCCC(C)(C)SBN,419 ± 3